Computed barriers for different R in [R]CC#N with pyrrole (addition) (electronic energies, gas phase; relative to separate molecules; closed-shell steps only; lowest routes found; from a machine-learned potential, ±0.7 kcal/mol)

R = bromo: N#CCBr.c1cc[nH]c1 → N=C(CBr)n1cccc1

| R | barrier (kcal/mol) | reaction energy (kcal/mol) |
|---|---|---|
| silyl | 59.9 | -7.8 |
| fluoromethyl | 60.9 | -8.6 |
| chloromethyl | 60.9 | -8.9 |
| methyl | 61.1 | -7.6 |
| cyclobutyl | 61.9 | -6.8 |
| hydroxymethyl | 62.0 | -7.2 |
| bromo | 62.3 | -12.1 |
| H | 62.4 | -8.0 |
| amino | 62.8 | -8.8 |
| acetoxy | 62.8 | -10.9 |